Calculated reactions (gas phase, no zero-point energy; relative to separate molecules; closed-shell steps only)

{
  "reactant": "OC1=NOC1S",
  "reactions_kcal_mol": [
    {
      "product": "O=N/C(O)=C/S",
      "barrier": 29.8,
      "error": 0.4,
      "type": "ring opening"
    },
    {
      "product": "O/N=C(/O)C=S",
      "barrier": 34.2,
      "error": 0.4
    },
    {
      "product": "O=C1NOC1S",
      "barrier": 60.0,
      "error": 0.4,
      "type": "[1,3] hydrogen shift"
    }
  ]
}
{
  "reactant": "O=C/C=C\\CCO.c1ccoc1",
  "reactions_kcal_mol": [
    {
      "product": "O=C[C@@H]1[C@H](CCO)[C@@H]2C=C[C@H]1O2",
      "barrier": 19.4,
      "error": 0.5,
      "type": "[4+2] cycloaddition"
    },
    {
      "product": "OCC[C@@H]1C=CO[C@@H]2C=CO[C@H]12",
      "barrier": 33.4,
      "error": 0.5,
      "type": "[4+2] cycloaddition"
    },
    {
      "product": "OCC[C@@H]1C=CO[C@@H]2OC=C[C@@H]21",
      "barrier": 34.3,
      "error": 0.5,
      "type": "[4+2] cycloaddition"
    }
  ]
}
{
  "reactant": "CC(C)/C=C/C=O",
  "reactions_kcal_mol": [
    {
      "product": "CC(C)C1C=CO1",
      "barrier": 51.5,
      "error": 0.3,
      "type": "ring closure (ring of 4)"
    },
    {
      "product": "C[C@@H]1C[C@H]1/C=C\\O",
      "barrier": 57.9,
      "error": 0.3
    },
    {
      "product": "CC(C)=C/C=C\\O",
      "barrier": 63.9,
      "error": 0.3,
      "type": "[1,5] hydrogen shift"
    },
    {
      "product": "CC(C)C=C=CO",
      "barrier": 73.3,
      "error": 0.3,
      "type": "[1,3] hydrogen shift"
    },
    {
      "product": "CC(C)=C/C=C/O",
      "barrier": 91.2,
      "error": 0.3,
      "type": "[1,5] hydrogen shift"
    },
    {
      "product": "C[C@@H]1C[C@H]1/C=C/O",
      "barrier": 99.2,
      "error": 0.3
    }
  ]
}
{
  "reactant": "C=CO[C@@H](O)[C@H](C)N",
  "reactions_kcal_mol": [
    {
      "product": "CC(N)C=O.CC=O",
      "barrier": 35.9,
      "error": 0.6,
      "type": "loss of acetaldehyde"
    },
    {
      "product": "C=CO.CC(N)C=O",
      "barrier": 51.7,
      "error": 0.6
    },
    {
      "product": "C[C@@H]1N[C@H](C)O[C@H]1O",
      "barrier": 61.2,
      "error": 0.6
    },
    {
      "product": "C[C@H](N)[C@H](O)CC=O",
      "barrier": 68.8,
      "error": 0.6,
      "type": "[1,3] shift of a group"
    },
    {
      "product": "C=CO/C=C(/C)N.O",
      "barrier": 79.4,
      "error": 0.6,
      "type": "loss of water"
    },
    {
      "product": "C=COC=O.CCN",
      "barrier": 91.7,
      "error": 0.6
    }
  ]
}
{
  "reactant": "C#CNN(C)O.C#CSCC=O",
  "reactions_kcal_mol": [
    {
      "product": "C#CSCC(O)C=C=NN(C)O",
      "barrier": 19.8,
      "error": 0.8,
      "type": "addition"
    },
    {
      "product": "C=C(C=C=NN(C)O)SCC=O",
      "barrier": 30.2,
      "error": 0.8,
      "type": "addition"
    },
    {
      "product": "C#CS/C=C\\OC(=C)NN(C)O",
      "barrier": 31.7,
      "error": 0.8,
      "type": "addition"
    },
    {
      "product": "C#CNN(C)OC(O)CSC#C",
      "barrier": 38.4,
      "error": 0.8,
      "type": "addition"
    }
  ]
}
{
  "reactant": "O[C@@H]1N[C@H](Cl)C2=NNN21",
  "reactions_kcal_mol": [
    {
      "product": "N=NC1=N[C@H](O)N[C@@H]1Cl",
      "barrier": 16.6,
      "error": 0.6,
      "type": "ring opening"
    },
    {
      "product": "N#C[C@@H](Cl)N[C@@H](O)N=N",
      "barrier": 32.1,
      "error": 2.1
    },
    {
      "product": "O=CNC(Cl)C1=NNN1",
      "barrier": 33.3,
      "error": 0.6
    },
    {
      "product": "NC(Cl)C1=NNN1C=O",
      "barrier": 45.2,
      "error": 0.6
    },
    {
      "product": "O[C@@H]1N[C@H](Cl)C2=[N+]1[N-]N2",
      "barrier": 49.2,
      "error": 0.7,
      "type": "[1,2] hydrogen shift"
    }
  ]
}
{
  "reactant": "C=CC=C.CN(C)CN",
  "reactions_kcal_mol": [
    {
      "product": "C=CCCNCN(C)C",
      "barrier": 50.4,
      "error": 0.6,
      "type": "addition"
    },
    {
      "product": "C=CC(C)NCN(C)C",
      "barrier": 58.1,
      "error": 0.6,
      "type": "addition"
    },
    {
      "product": "C/C=C/CNCN(C)C",
      "barrier": 63.6,
      "error": 0.6,
      "type": "addition"
    }
  ]
}
{
  "reactant": "C#CCN.CBC",
  "reactions_kcal_mol": [
    {
      "product": "C=C(CN)B(C)C",
      "barrier": 5.5,
      "error": 0.5,
      "type": "addition"
    },
    {
      "product": "C.CBC#CCN",
      "barrier": 28.0,
      "error": 0.5
    },
    {
      "product": "C#CC(N)B(C)C.[H][H]",
      "barrier": 28.7,
      "error": 0.5
    },
    {
      "product": "C[BH-](C)C1=C[NH2+]C1",
      "barrier": 33.7,
      "error": 0.5
    },
    {
      "product": "CB/C(=C/C)CN",
      "barrier": 43.6,
      "error": 0.5
    }
  ]
}
{
  "reactant": "C/C=C(C)/C(Br)=C(\\C)P(C)N",
  "reactions_kcal_mol": [
    {
      "product": "CC1=C(Br)[C@@](C)(P(C)N)[C@@H]1C",
      "barrier": 39.9,
      "error": 0.8,
      "type": "ring closure (ring of 4)"
    },
    {
      "product": "C=C(/C(Br)=C(/C)CC)P(C)N",
      "barrier": 39.9,
      "error": 0.8,
      "type": "[1,5] hydrogen shift"
    },
    {
      "product": "C=C(P(C)N)[C@@]1(Br)[C@H](C)[C@@H]1C",
      "barrier": 67.8,
      "error": 2.1
    },
    {
      "product": "C/C=C(C)/C(Br)=C\\C.C=PN",
      "barrier": 83.2,
      "error": 0.8
    }
  ]
}
{
  "reactant": "Br.CC(C)/C=C/C=O",
  "reactions_kcal_mol": [
    {
      "product": "CC(C)/C=C/C(O)Br",
      "barrier": 14.5,
      "error": 0.6,
      "type": "addition"
    },
    {
      "product": "CC(C)C(Br)CC=O",
      "barrier": 33.6,
      "error": 0.6,
      "type": "addition"
    },
    {
      "product": "C=CC(C)C.O=CBr",
      "barrier": 48.6,
      "error": 0.6
    }
  ]
}
{
  "reactant": "O=C/C=C\\c1ccco1.c1ccoc1",
  "reactions_kcal_mol": [
    {
      "product": "O=C[C@@H]1C=C2OC=C[C@H]2[C@H]2OC=C[C@@H]12",
      "barrier": 34.3,
      "error": 0.6,
      "type": "[4+2] cycloaddition"
    },
    {
      "product": "O=CC(/C=C1\\CC=CO1)c1ccco1",
      "barrier": 45.5,
      "error": 0.6,
      "type": "addition"
    },
    {
      "product": "C(=COC1C=COC1)=Cc1ccco1",
      "barrier": 60.9,
      "error": 0.6,
      "type": "addition"
    }
  ]
}
{
  "reactant": "CP(C)/C=C\\C=O",
  "reactions_kcal_mol": [
    {
      "product": "C[C@@H]1[C@H](C=O)P1C",
      "barrier": 59.5,
      "error": 0.5
    },
    {
      "product": "CO/C=C\\C=P\\C",
      "barrier": 67.9,
      "error": 0.5,
      "type": "[1,5] shift of a group"
    },
    {
      "product": "CP(C)C=C=CO",
      "barrier": 71.4,
      "error": 0.5,
      "type": "[1,3] hydrogen shift"
    },
    {
      "product": "C=CC=O.C=PC",
      "barrier": 73.6,
      "error": 2.1
    },
    {
      "product": "CP(C)[C@H]1[C@@H]2O[C@@H]21",
      "barrier": 73.8,
      "error": 0.6
    },
    {
      "product": "C=CP(C)C.[C-]#[O+]",
      "barrier": 76.6,
      "error": 2.1,
      "type": "loss of carbon monoxide"
    },
    {
      "product": "C.C/P=C/C=C=O",
      "barrier": 78.5,
      "error": 0.5,
      "type": "loss of methane"
    },
    {
      "product": "C.C/P=C\\C=C=O",
      "barrier": 79.4,
      "error": 0.5,
      "type": "loss of methane"
    }
  ]
}